Easiest reactions found, calculated (gas phase, no zero-point energy; products apart; closed-shell steps only)

CCC1C=CCC=C1
1. C1=CCCC=C1.C=C; barrier 2.63 ± 0.01 eV   energy change 1.16 ± 0.01 eV
2. CC[C@@H]1[C@@H]2C=CC[C@@H]21; barrier 2.82 ± 0.01 eV   energy change 0.51 ± 0.01 eV
3. CCC1=C[C@@H]2C[C@@H]2C1; barrier 2.85 ± 0.01 eV   energy change 0.41 ± 0.01 eV
4. CC.c1ccccc1; barrier 2.92 ± 0.01 eV   energy change -0.55 ± 0.02 eV
5. C1=C[C@@H]2CC[C@@H]2CC1; barrier 4.42 ± 0.01 eV   energy change 0.24 ± 0.01 eV
6. C1=C[C@@H]2CC[C@H](C1)C2; barrier 4.68 ± 0.01 eV   energy change -0.49 ± 0.01 eV


COC(=O)[C@H]1C=C[C@H](C(N)=O)C=C1
1. COC(=O)[C@H]1C=C[C@H](C(=N)O)C=C1; barrier 2.09 ± 0.04 eV   energy change 0.55 ± 0.04 eV
2. COC=O.NC(=O)c1ccccc1; barrier 2.26 ± 0.04 eV   energy change -0.40 ± 0.04 eV
3. COC(=O)C1=C[C@@H]2[C@H](C1)[C@H]2C(N)=O; barrier 2.63 ± 0.04 eV   energy change 0.16 ± 0.04 eV
4. COC(=O)[C@@H]1[C@H]2C=C(C(N)=O)C[C@H]21; barrier 2.63 ± 0.04 eV   energy change 0.20 ± 0.04 eV
5. COC(=O)[C@@H]1C=C[C@@H]2C[C@H]1OC2=N; barrier 3.69 ± 0.10 eV   energy change 0.23 ± 0.04 eV
6. COC(=O)C1=CCC(C(N)=O)C=C1; barrier 4.56 ± 0.10 eV   energy change -0.24 ± 0.04 eV


CC(=O)[C@H]1C=C[C@H](C(F)(F)F)C=C1
1. CC=O.FC(F)(F)c1ccccc1; barrier 2.28 ± 0.04 eV   energy change -0.23 ± 0.04 eV
2. CC(O)=C1C=CC(C(F)(F)F)C=C1; barrier 2.72 ± 0.04 eV   energy change 0.03 ± 0.04 eV
3. C=C=O.FC(F)(F)C1C=CC=CC1; barrier 2.94 ± 0.04 eV   energy change 1.15 ± 0.04 eV
4. CC(=O)[C@@H]1[C@H]2C=C(C(F)(F)F)C[C@H]21; barrier 2.96 ± 0.04 eV   energy change 0.29 ± 0.04 eV